Isomers by computed energy, kcal/mol (gas phase, electronic energies; best shapes found; ±0.5 kcal/mol)

isomer,energy
CC1(C)N=C[Si-]=[O+]1,0.0
C=C(C)[Si]1(O)C=N1,2.8
C=C1C[Si](O)=CN1,15.1
C=C(C)/N=C\[Si-]=[OH+],22.8
C=C(C)NC1[O+]=[Si-]1,29.7